Easiest reactions found, calculated (gas phase, electronic energies; products apart; closed-shell steps only; from a machine-learned potential)

reaction, barrier, reaction energy (kcal/mol)
C/C(ON)=C(/CN)CP>>C=C(CN)C(C)(P)ON  49.0 ± 0.6  +3.5 ± 0.6
C/C(ON)=C(/CN)CP>>C=C=C(CN)CP.NO  80.4 ± 0.7  +30.3 ± 0.6
C/C(ON)=C(/CN)CP>>C[C@@H](ON)[C@]1(CP)CN1  81.7 ± 0.6  +9.8 ± 0.7
CC[C@@](C)(N)O[C@@H](C)N>>CC(N)O.CCC(C)=N  49.4 ± 0.6  +12.9 ± 0.7
CC[C@@](C)(N)O[C@@H](C)N>>CC=N.CCC(C)(N)O  52.9 ± 0.6  +14.4 ± 0.6
CC[C@@](C)(N)O[C@@H](C)N>>C.CCC(C)(N)OC=N  93.9 ± 2.1  +7.5 ± 0.6